Calculated reactions, lowest barriers found (gas phase, electronic energies; products apart; closed-shell steps only)

From CCC1(N)CCC1(C)C
* C=C.CCC(N)=C(C)C, Ea = 293 ± 9 kJ/mol   ΔE 88 ± 3 kJ/mol
* CCC(=N)C(C)(C)CC, Ea = 354 ± 3 kJ/mol   ΔE -35 ± 3 kJ/mol
* CCC(=N)CCC(C)C, Ea = 362 ± 3 kJ/mol   ΔE -35 ± 3 kJ/mol
* CC.CC1(C)CCC1=N, Ea = 432 ± 3 kJ/mol   ΔE 68 ± 3 kJ/mol


From CCCCO/C=C(/C)O
* C=CCC.CC(O)C=O, Ea = 199 ± 2 kJ/mol   ΔE 46 ± 2 kJ/mol
* CCC(C)O/C=C(/C)O, Ea = 401 ± 2 kJ/mol   ΔE -12 ± 2 kJ/mol


From FC(F)c1ccc(S)s1
* FC(F)C1=CCC(=S)S1, Ea = 228 ± 3 kJ/mol   ΔE 34 ± 3 kJ/mol
* FC(F)c1ccc([S-])[sH+]1, Ea = 267 ± 3 kJ/mol   ΔE 186 ± 3 kJ/mol
* FC(F)=C1C=CC(S)S1, Ea = 381 ± 3 kJ/mol   ΔE 88 ± 3 kJ/mol